Calculated relative energies of isomers, eV (gas phase, electronic energies; best shapes found)

isomer,energy
CC1=C[C@H]2C(=N)[C@H](Cl)S[C@@]12C,0.00
C=C(C)/C(C)=C\C(=N)C(=S)Cl,0.45 ± 0.03
C=C1[C@H]2C[C@]1(C)[C@](S)(Cl)C2=N,0.50 ± 0.03
CC1=C(C)C(C(=N)C(=S)Cl)C1,0.63 ± 0.03
CC1=CCC1(C)SC(Cl)=C=N,1.39 ± 0.03

---

isomer,energy
C=CC(=O)/C(O)=N\N=O,0.00
C=CC(=O)/C(O)=N/N=O,0.02 ± 0.03
C=CC1=C(O)N(N=O)O1,2.71 ± 0.03

---

isomer,energy
C=C1NNC=C1NBC,0.00
C=C1NNCC12NB2C,1.03 ± 0.03
C=C1NNC[C-]1/[NH+]=B/C,2.80 ± 0.09

---

isomer,energy
C=CC(F)/C=C1/CN1,0.00
C[C@H]1[C@@H](F)[C@H]1C1=NC1,0.10 ± 0.02
CCC(F)/C=C1C=N\1,0.17 ± 0.02
CC(/C=C1C=N\1)CF,0.25 ± 0.02
CC(/C=C1C=N/1)CF,0.25 ± 0.02

---

isomer,energy
CC(=C=CC1(Cl)CC1)/C=C/O,0.00
C=CC(C)=C=C(O)C1(Cl)CC1,0.08 ± 0.03
C/C(C#CC1(Cl)CC1)=C/CO,0.23 ± 0.03
CC1=C=C=C(Cl)CCC1CO,0.48 ± 0.03
C[C@H](C#CC1(Cl)CC1)[C@H]1CO1,0.86 ± 0.03

---

isomer,energy
N=C1C=CC(=C=C=[NH2+])C(=N)[N-]1,0.00
N=C1C(C#CN)=CC=C2NN12,1.23 ± 0.11
N=C=C=C1CC=C2NN2C1=N,1.52 ± 0.11
N=C=C(C#CN)/C=C\C1=NN1,1.88 ± 0.11